Calculated relative energies of isomers, kcal/mol (gas phase, electronic energies; best shapes found; ±0.4 kcal/mol)

| isomer | energy |
|---|---|
| C[C@H]1CCC=C[C@@]1(C)O | 0.0 |
| CCCC/C=C\C(C)=O | 8.3 |
| C=CCCC(C)C(C)=O | 8.9 |
| C[C@H]1CCC[C@H]2O[C@@]12C | 9.2 |

---

| isomer | energy |
|---|---|
| CC[Si](C)(C)C#[O+] | 0.0 |
| C[Si](C)(C)CC#[O+] | 0.5 |
| C=C=[O+][Si](C)(C)C | 11.5 |